Calculated reactions, lowest barriers found (electronic energies, gas phase; from a machine-learned potential, ±0.03 eV)

reaction, reaction energy, barrier (eV)
CC1BC(F)=CN=C1O>>CC1=C(O)N=CC(F)B1,0.24,1.05
CC1BC(F)=CN=C1O>>CC1BC(F)=CNC1=O,-0.43,1.43
CC1BC(F)=CN=C1O>>CC1(F)BC=C(O)N=C1,0.16,1.44
CC1BC(F)=CN=C1O>>C[C@H]1B=C(F)C=N[C@H]1O,2.34,2.82
CC1BC(F)=CN=C1O>>O[C@]12C[C@H]1B[C@H](F)C=N2,1.12,3.08